Calculated reactions, lowest barriers found (gas phase, no zero-point energy; products apart; ±0.02 eV)

From COC(O)CC(N)=O
1. C=C(N)O.COC=O; Ea = 1.68 eV   reaction energy 1.20 eV
2. CO.NC(=O)CC=O; Ea = 2.03 eV   reaction energy 0.77 eV  (loss of methanol)
3. COC(O)CC(=N)O; Ea = 2.11 eV   reaction energy 0.65 eV  ([1,3] hydrogen shift)
4. CO/C=C/C(N)=O.O; Ea = 2.69 eV   reaction energy 0.86 eV  (loss of water)
5. COC(O)/C=C(\N)O; Ea = 2.92 eV   reaction energy 1.08 eV  ([1,3] hydrogen shift)
6. COC(C)O.N=C=O; Ea = 3.98 eV   reaction energy 0.81 eV  (loss of isocyanic acid)